Calculated reactions (gas phase, electronic energies; relative to separate molecules; closed-shell steps only; machine-learned potential)

BO.C[Si](C)(C)c1ccc[nH]1
→ C[Si](C)(C)C1=CCC(BO)N1: barrier 122 ± 3 kJ/mol
→ C[Si](C)(C)C1(BO)C=CCN1: barrier 159 ± 3 kJ/mol
→ C[Si](C)(C)C12C=CC[NH+]1[BH-]2O: barrier 192 ± 4 kJ/mol
→ BO[C@@H]1C=C[C@@H]([Si](C)(C)C)N1: barrier 209 ± 3 kJ/mol
→ BOC1C=C([Si](C)(C)C)NC1: barrier 213 ± 3 kJ/mol
→ C[Si](C)(C)C1(BO)C=C[CH-][NH2+]1: barrier 291 ± 4 kJ/mol

---

CC(=O)OCSC(=O)CC(F)F
→ C=O.CC(=O)OC(=S)CC(F)F: barrier 189 ± 4 kJ/mol
→ C=S.CC(=O)OC(=O)CC(F)F: barrier 196 ± 4 kJ/mol
→ CC(=O)OCSC(=O)/C=C/F.F: barrier 269 ± 4 kJ/mol
→ CC(=O)OCS/C(O)=C/C(F)F: barrier 293 ± 4 kJ/mol
→ C=C=O.O=C(CC(F)F)SCO: barrier 313 ± 4 kJ/mol
→ C=C(O)OCSC(=O)CC(F)F: barrier 315 ± 4 kJ/mol

---

COCC(=O)SC
→ COC=C=O.CS: barrier 274 ± 2 kJ/mol
→ C=C(O)SC.C=O: barrier 285 ± 2 kJ/mol
→ CO/C=C(/O)SC: barrier 300 ± 2 kJ/mol
→ CS.O=C1COC1: barrier 348 ± 2 kJ/mol
→ CSCOCC=O: barrier 356 ± 2 kJ/mol
→ C.CSC(=O)C=O: barrier 376 ± 9 kJ/mol
→ C=S.COCC=O: barrier 515 ± 2 kJ/mol

---

C=C(O)[BH2-][s+]1[nH]oc(OC)cn1Br
→ COC12CC(=O)[BH2-][S+](NO1)N(Br)C2: barrier 187 ± 4 kJ/mol

---

CN(C)CC(=O)SCc1ccco1
→ CN(C)CSCc1ccco1.[C-]#[O+]: barrier 273 ± 4 kJ/mol
→ CN(C)CC(=O)SCC=C=CC=O: barrier 405 ± 4 kJ/mol

---

N#CCC(=O)SCC(N)=O
→ N#C/C=C1\OC(N)(O)CS1: barrier 174 ± 3 kJ/mol
→ N#CCC(=O)SCC(=N)O: barrier 202 ± 3 kJ/mol
→ N#CCC(=O)NC(=O)CS: barrier 221 ± 3 kJ/mol
→ N#CCC1(O)OC(=N)CS1: barrier 236 ± 3 kJ/mol
→ N#CCC1(O)NC(=O)CS1: barrier 236 ± 3 kJ/mol
→ N#CCC(=O)S/C=C(\N)O: barrier 241 ± 3 kJ/mol
→ N=C1CC(=O)SC=C(N)O1: barrier 300 ± 3 kJ/mol

---

C/C(=C(/F)Cl)C(C)C[SiH3]
→ C/C=C(\C)C(F)Cl.C=[SiH2]: barrier 266 ± 3 kJ/mol
→ C/C(=C\Cl)C(C)C[SiH2]F: barrier 268 ± 3 kJ/mol
→ C[C@@H]1C[SiH2][C@](F)(Cl)[C@H]1C: barrier 278 ± 3 kJ/mol
→ C[C@@H]1C[SiH2][C@@]1(C)[C@@H](F)Cl: barrier 297 ± 3 kJ/mol
→ CC1C[SiH2]C/C1=C(/F)Cl.[H][H]: barrier 333 ± 3 kJ/mol
→ C[C@@]1([C@@H](F)Cl)C[C@@H]1C[SiH3]: barrier 365 ± 9 kJ/mol

---

CSC(=O)CCN
→ C=C(O)SC.C=N: barrier 212 ± 2 kJ/mol
→ CS/C(O)=C/CN: barrier 213 ± 2 kJ/mol
→ CS.O=C1CCN1: barrier 226 ± 2 kJ/mol
→ COC(=S)CCN: barrier 274 ± 2 kJ/mol
→ CS.NCC=C=O: barrier 285 ± 2 kJ/mol
→ CS/C(O)=C\CN: barrier 299 ± 2 kJ/mol
→ C=N.CSC(C)=O: barrier 429 ± 2 kJ/mol